Isomers by computed energy, eV (gas phase, electronic energies; best shapes found; from a machine-learned potential)

CO[C@@H](N=S)[C@@](C)(N)CN < CO[C@H]1N(S)N[C@@]1(C)CN < CO[C@H]1N([S-])[NH2+][C@@]1(C)CN
0.00, 0.50 ± 0.09, 1.10 ± 0.09

---

COC(=O)C(C)OC < C=C(OC)C(O)OC < CO[C@H]1O[C@]1(C)OC < CO[C]C(C)(O)OC
0.00, 1.04 ± 0.01, 1.42 ± 0.01, 2.89 ± 0.01